Calculated barriers (electronic energies, gas phase; closed-shell steps only; from a machine-learned potential, ±4 kJ/mol)

product, barrier (kJ/mol)

Start: COS(=O)(=O)OCOC(F)(F)F
COCOC(F)(F)F.O=S(=O)=O	246
COS1(=O)(O)OC1OC(F)(F)F	311
O=S1(O)(OCOC(F)(F)F)CO1	349
C=O.COS(=O)(=O)OC(F)(F)F	395  (loss of formaldehyde)
CO[SH](=O)=O.O=COC(F)(F)F	422